[R]C=CCCl with diazomethane ([3+2] cycloaddition): calculated barriers for 5 substituents R (gas phase, no zero-point energy; relative to separate molecules; lowest routes found; machine-learned potential, ±0.7 kcal/mol)

R = aminomethyl: C=[N+]=[N-].NC/C=C/CCl → NC[C@H]1N=NC[C@@H]1CCl

R,barrier / kcal/mol,reaction energy / kcal/mol
H,14.3,-37.8
aminomethyl,15.0,-40.3
propargyl,15.9,-38.4
phenoxy,17.8,-36.9
isopropyl,18.6,-38.2